Lowest calculated barriers found (gas phase, no zero-point energy; reactants and products apart)

**C#N.CSC(=O)CC(F)F**

| product | barrier (kcal/mol) | reaction energy (kcal/mol) |
|---|---|---|
| CS/C(=C/C(F)F)OC=N | 44 ± 1 | +14 ± 1 |
| CSC(O)(C#N)CC(F)F | 55 ± 1 | -1 ± 1 |
| CS.N#CC(=O)CC(F)F | 56 ± 1 | +13 ± 1 |
| OC1(CC(F)F)N=CCS1 | 61 ± 1 | -10 ± 1 |
| C/N=C\OC(=S)CC(F)F | 64 ± 1 | +8 ± 1 |
| CS/N=C\C(=O)CC(F)F | 68 ± 1 | +8 ± 1 |
| CSC(=O)C(C=N)C(F)F | 87 ± 1 | -5 ± 1 |

**COOC(=O)COC(F)(F)F**

| product | barrier (kcal/mol) | reaction energy (kcal/mol) |
|---|---|---|
| C=O.O=C(O)COC(F)(F)F | 35 ± 1 | -51 ± 1 |
| COO/C(O)=C\OC(F)(F)F | 72 ± 1 | +23 ± 1 |
| COOC(=O)CF.O=C(F)F | 81 ± 1 | +12 ± 1 |

**N=C1CCCN1N**

| product | barrier (kcal/mol) | reaction energy (kcal/mol) |
|---|---|---|
| [NH-][N+]1=C(N)CCC1 | 29 ± 1 | +19 ± 1 |
| [NH-]C1=CCC[NH+]1N | 81 ± 1 | +44 ± 1 |
| C=CC/C(N)=N/N | 85 ± 2 | +11 ± 1 |
| NC1=[N+](N)[CH-]CC1 | 89 ± 1 | +46 ± 1 |
| CCCN(N)C#N | 104 ± 1 | +17 ± 1 |

**BO.CSC(C)=O**

| product | barrier (kcal/mol) | reaction energy (kcal/mol) |
|---|---|---|
| CSC(C)OBO | 18 ± 1 | -42 ± 1 |
| CSC(=O)CBO.[H][H] | 43 ± 1 | -2 ± 1 |
| BOC(C)=O.CS | 44 ± 1 | +6 ± 1 |

**C=CCC(=O)[S+](C)[BH-](C)C**

| product | barrier (kcal/mol) | reaction energy (kcal/mol) |
|---|---|---|
| C=CCC(C)=O.CBSC | 43 ± 1 | -7 ± 1 |
| C=CC=C=O.C[SH+][BH-](C)C | 61 ± 1 | +30 ± 1 |
| C=C/C=C(\O)[S+](C)[BH-](C)C | 72 ± 1 | +7 ± 1 |

**C[C@@H]1OCCN(CO)[C@H]1N**

| product | barrier (kcal/mol) | reaction energy (kcal/mol) |
|---|---|---|
| C=O.C[C@@H]1OCCN[C@H]1N | 50 ± 1 | +20 ± 1 |
| CC(C=N)OCCNCO | 58 ± 1 | +18 ± 1 |
| CCOCCN(C=N)CO | 93 ± 1 | +9 ± 1 |
| C[CH-][OH+]CCN(C=N)CO | 104 ± 1 | +75 ± 1 |